Isomers by computed energy, kcal/mol (gas phase, no zero-point energy; best shapes found; machine-learned potential)

isomer,energy
C#C/C(Cl)=C(\C)F,0.0
C#C/C(C)=C(/F)Cl,0.8 ± 0.5
C=C=C(Cl)C(=C)F,1.2 ± 0.5
CC(F)=C=C=CCl,9.6 ± 0.5
C#C[C@]1(Cl)C[C@@H]1F,16.3 ± 0.5
C/C(F)=C1C=C\1Cl,28.3 ± 0.5

isomer,energy
O=NC=C=C1CC=N1,0.0
C=NC(=C)C#CN=O,1.9 ± 0.6
O=NC#CC1=NCC1,7.6 ± 0.6

isomer,energy
O=C=C1C(=O)CC(S)C1=O,0.0
O=C=C1C(=O)CC(O)C1=S,7.6 ± 0.7
O=C=C1C(=O)CCOC1=S,8.7 ± 0.7
O=C=C1C(=O)C=CC1(O)S,17.1 ± 0.7
O=C=C1C(=O)C[C@H]2O[C@@]12S,30.3 ± 0.7
O=C1C[C@H]2O[C@]23SC(=O)[C@@H]13,43.5 ± 0.7
O=C(C#CO)CC1OC1=S,78.6 ± 0.7

isomer,energy
COC1(C)CCCCN1,0.0
CNCCCCC(C)=O,3.3 ± 0.6
CCCC/N=C(/C)OC,10.9 ± 0.6
C=CCCC(C)(N)OC,16.2 ± 0.6
C=NC(C)(CCC)OC,18.7 ± 0.6

isomer,energy
CC1(F)CC(=O)N1N,0.0
C=C(F)C/C(O)=N/N,13.4 ± 0.6
C[C@]1(F)C[C@@]1(O)N=N,34.6 ± 0.6

isomer,energy
O=C1CCCC1,0.0
CC1CCC1=O,18.5 ± 0.2
C=CCC(=C)O,28.0 ± 0.2
C=C1CCC1O,36.0 ± 0.3
CCC1CC1=O,40.5 ± 0.2
O[C@]12CC[C@H]1C2,44.2 ± 0.2

isomer,energy
CONC(=S)N[SiH3],0.0
CO/N=C(/S)N[SiH3],7.6 ± 0.5
CON/C(S)=N\[SiH3],17.8 ± 0.5

isomer,energy
CC(=O)NC(=S)NC#N,0.0
CC(=O)N/C(S)=N\C#N,6.2 ± 0.6
C/C(O)=N\C(=S)NC#N,13.3 ± 0.6
CC(=O)/N=C(/S)NC#N,13.7 ± 0.6
C=C(O)NC(=S)NC#N,22.2 ± 0.6
CC(=O)[NH2+]/C([S-])=N/C#N,34.5 ± 0.6

isomer,energy
S=C(NS)NC1CCC1,0.0
CCC/C=N/C(=S)NS,0.1 ± 0.6
CCCC1N=C(NS)S1,6.9 ± 0.6
S/N=C(/S)NC1CCC1,17.1 ± 0.6
SN/C(S)=N\C1CCC1,21.1 ± 0.6
[S-]/C(=N\S)[NH2+]C1CCC1,21.5 ± 0.6
[S-]/C(=N\C1CCC1)[NH2+]S,31.8 ± 0.6
S=[NH+]C([S-])NC1CCC1,46.6 ± 2.1

isomer,energy
O=CNC(=S)Nc1ccncc1,0.0
O/C=N/C(=S)Nc1ccncc1,12.9 ± 0.8
O=C/N=C(/S)Nc1ccncc1,16.4 ± 0.8
[O-]/C=N/C(=S)[NH2+]c1ccncc1,38.8 ± 0.8
O=C[NH2+]/C([S-])=N/c1ccncc1,43.5 ± 0.8